Isomers, calculated energies in eV (electronic energies, gas phase; best shapes found; machine-learned potential, ±0.02 eV)

| isomer | energy |
|---|---|
| C=C1OC(P)=CC=C1S | 0.00 |
| C=C1OC(P)=CCC1=S | 0.26 |
| C=C1OC(P)C=CC1=S | 0.27 |
| C=C(O)/C(S)=C\C=C=P | 1.07 |
| C=C=C(S)/C=C\C(=O)P | 1.16 |
| PC12C=CC(S)=C(C1)O2 | 2.78 |

| isomer | energy |
|---|---|
| CC(=S)C(F)(F)Br | 0.00 |
| C=C(S)C(F)(F)Br | 0.10 |
| FC(F)=C(S)CBr | 0.18 |
| FC/C(S)=C(/F)Br | 0.48 |
| C=C(F)C(F)(S)Br | 0.51 |
| FC1(F)CC1(S)Br | 0.75 |
| F[C@@]1(Br)C[C@]1(F)S | 1.00 |